Calculated reactions, lowest barriers found (gas phase, electronic energies; products apart)

{
 "reactant": "CCC(=S)CC(C)(C)C",
 "reactions_kcal_mol": [
  {
   "product": "C=C(C)C.C=C(S)CC",
   "barrier": 49.3,
   "reaction_energy": 26.4,
   "error": 0.7
  }
 ]
}
{
 "reactant": "CC(=O)OCC(=S)c1ccc(N)cc1",
 "reactions_kcal_mol": [
  {
   "product": "C=C(SOC(C)=O)c1ccc(N)cc1",
   "barrier": 51.1,
   "reaction_energy": 15.0,
   "error": 1.0,
   "type": "[3,3] sigmatropic shift"
  },
  {
   "product": "C[C@]12OCC(=C3C=CC(N)=C[C@H]3O1)S2",
   "barrier": 76.6,
   "reaction_energy": 73.2,
   "error": 1.0
  },
  {
   "product": "CC(=O)OCC(=S)C1=CCC(=N)C=C1",
   "barrier": 80.5,
   "reaction_energy": 28.8,
   "error": 1.0,
   "type": "hydrogen shift"
  },
  {
   "product": "C[C@]12OCC(=S)C3=C[C@H]1C(N)=C[C@@H]3O2",
   "barrier": 82.0,
   "reaction_energy": 72.2,
   "error": 1.0
  },
  {
   "product": "CC(=O)OCC(=S)C1=C[C@H]2N[C@H]2C=C1",
   "barrier": 86.5,
   "reaction_energy": 46.6,
   "error": 2.2
  }
 ]
}